Computed barriers for different R in [R]CC(=O)F with furan ([4+2] cycloaddition) (gas phase, no zero-point energy; relative to separate molecules; lowest routes found; ±0.7 kcal/mol)

R = mercapto: O=C(F)CS.c1ccoc1 → F[C@]1(CS)O[C@@H]2C=C[C@H]1O2

barrier, kcal/mol
O=C(F)CBr.c1ccoc1 → F[C@]1(CBr)O[C@@H]2C=C[C@H]1O2: 29.3
O=C(F)CF.c1ccoc1 → FC[C@]1(F)O[C@H]2C=C[C@@H]1O2: 29.5
O=C(F)CS.c1ccoc1 → F[C@]1(CS)O[C@@H]2C=C[C@H]1O2: 30.8
CC(=O)F.c1ccoc1 → C[C@]1(F)O[C@H]2C=C[C@@H]1O2: 33.2
CCC(=O)F.c1ccoc1 → CC[C@]1(F)O[C@H]2C=C[C@@H]1O2: 33.3
O=C(F)C[SiH3].c1ccoc1 → F[C@]1(C[SiH3])O[C@@H]2C=C[C@H]1O2: 33.5
CCCC(=O)F.c1ccoc1 → CCC[C@]1(F)O[C@H]2C=C[C@@H]1O2: 33.7